Isomers, calculated energies in kcal/mol (gas phase, no zero-point energy; best shapes found)

isomer,energy
C/C=C\N[SiH3],0.0
N/C=C\C[SiH3],12.1 ± 0.4
N=CCC[SiH3],12.5 ± 0.4
NCC1C[SiH2]1,27.6 ± 0.4

isomer,energy
CC1=C(N)C(=O)C1C,0.0
C=CC1(N)CCC1=O,12.0 ± 0.6
C=C=C(N)C(=O)CC,13.0 ± 0.6
C=C=C(N)/C(O)=C\C,27.8 ± 0.6
C=C1C(=N)C1(O)CC,47.2 ± 0.6
C=C=C1NC1(O)CC,49.7 ± 0.6

isomer,energy
CCO/C(CC)=C(\C)C#CN,0.0
CCOC(CC)C(C)=C=C=N,4.1 ± 0.8
CCO[C@H]1CC[C@@]1(C)C#CN,7.9 ± 0.8
C/C=C(OCC)\C(C)=C\[C]N,17.0 ± 0.8

isomer,energy
CC1[BH-](C#[O+])C1C=O,0.0
CC1[BH-](C=O)C1C#[O+],18.5 ± 0.6
CC1CC(=O)B1C=O,32.1 ± 0.6
C[C@H]1B(C=O)[C@@H]1C=O,33.3 ± 0.6

isomer,energy
C=C(CO)OCC(=O)O,0.0
CC(=O)OC1(CO)CO1,7.9 ± 0.4
C[C@]1(O)OC[C@@]2(CO2)O1,11.6 ± 0.4
C=C(O)OCC(=O)CO,13.7 ± 0.4
OC[C@]12COC[C@@]1(O)O2,18.9 ± 0.4
C=C(O)O/C(=C\O)CO,25.7 ± 0.4
C=C(O)OC1(CO)CO1,32.1 ± 0.4

isomer,energy
C=C1C(=O)SC(=N)CN1C,0.0
CN1CC(=S)NCC1=C=O,12.2 ± 0.7
CN1CC(S)=NCC1=C=O,20.9 ± 0.7
C[N+]1=C(C=O)CN=C([S-])C1,35.2 ± 0.7
C=NC(=C=O)CNC(=C)S,35.6 ± 0.7

isomer,energy
C=CC1(C)COC=C1Cl,0.0
C=CC1(C)CO/C1=C/Cl,15.9 ± 0.6
CC1(C#CCl)CCOC1,20.2 ± 0.6
C=CC(C)(C#CCl)CO,29.5 ± 0.6
C[C@H]1OC[C@]1(C)C#CCl,34.2 ± 0.6

isomer,energy
CNC1=N[C@H](F)[C@@H](C)C1,0.0
C/N=C1\C[C@H](C)[C@@H](F)N1,0.7 ± 0.6
CN=C=NC(F)C(C)C,20.7 ± 0.6

isomer,energy
C=CC(CCl)S(C)=O,0.0
C=C[C-](CCl)[S+](C)O,21.0 ± 0.6
C=CC(CCl)[S+]([CH2-])O,27.9 ± 0.6

isomer,energy
C1=CO[SiH2]CC1,0.0
C1=CC[SiH2]OC1,3.1 ± 0.4
C=C/C=C\O[SiH3],24.8 ± 0.4
O=C/C=C\C[SiH3],38.0 ± 0.4
O/C=C\C=C/[SiH3],45.4 ± 0.4
O/C=C\C1C[SiH2]1,56.3 ± 0.4